Reactions found by calculation (gas phase, electronic energies; products apart; closed-shell steps only; from a machine-learned potential)

CC#C[C@@H:3]1[CH2:1]C[C@@H:2]1C=[O:4] → CC#C/[CH:3]=[CH:1]/C/[CH:2]=C\[OH:4] (rearrangement): broken C1–H5, C2–C3; formed O4–H5; ΔE = 1.9 ± 0.4 kcal/mol   activation energy 51.8 ± 2.0 kcal/mol

C[C:4]#C[C@@H:2]1CC[C@@H:1]1[CH:3]=O → C[CH:4]=C=[CH:2]CC[CH:1]=[C:3]=O (rearrangement): broken C1–C2, C3–H5; formed C4–H5; ΔE = -1.2 ± 0.4 kcal/mol   activation energy 56.9 ± 0.4 kcal/mol

CC#C[C@@H:4]1[CH2:1][CH2:2][C@@H:3]1C=O → CC#C/[CH:4]=[CH:3]\C=O.[CH2:1]=[CH2:2] (retro-[2+2] cycloaddition): broken C1–C4, C2–C3; ΔE = 18.6 ± 0.4 kcal/mol   activation energy 61.6 ± 2.0 kcal/mol


C[S:3][C@@H:2]1[C@H](c2ccncc2)C[CH2:1]1 → C[S+:3]1[CH2:1]CC(c2ccncc2)[CH-:2]1 ([1,2] shift of a group): broken C1–C2; formed C1–S3; ΔE = 33.3 ± 0.9 kcal/mol   activation energy 62.9 ± 2.2 kcal/mol

CS[C@H:3]1[CH2:2][CH2:1][C@H:4]1c1ccncc1 → CS/[CH:3]=[CH:4]\c1ccncc1.[CH2:1]=[CH2:2] (retro-[2+2] cycloaddition): broken C1–C4, C2–C3; ΔE = 19.7 ± 0.8 kcal/mol   activation energy 63.5 ± 2.2 kcal/mol


NC[C@@H:1]1CC[C@H:2]1[OH:3] → NC[CH2:1]CC[CH:2]=[O:3] (rearrangement): broken C1–C2, O3–H4; formed C1–H4; ΔE = -10.7 ± 0.5 kcal/mol   activation energy 68.2 ± 2.1 kcal/mol

O[C@@H]1CC[C@H:3]1[CH2:2][NH2:1] → OC1CC[C:3]1=[CH2:2].[NH3:1] (loss of ammonia): broken N1–C2, C3–H4; formed N1–H4; ΔE = 16.8 ± 0.5 kcal/mol   activation energy 73.1 ± 0.5 kcal/mol

NC[C@@H:1]1CC[C@H:2]1[OH:3] → NC[C:1]1=[CH:2]CC1.[OH2:3] (loss of water): broken C1–H4, C2–O3; formed O3–H4; ΔE = 18.1 ± 0.5 kcal/mol   activation energy 77.4 ± 0.5 kcal/mol

NC[C@H]1C[CH2:1][C@@H:2]1[OH:3] → NCC(C[CH3:1])[CH:2]=[O:3] (rearrangement): broken C1–C2, O3–H4; formed C1–H4; ΔE = -11.2 ± 0.5 kcal/mol   activation energy 78.2 ± 0.5 kcal/mol

O[C@H]1CC[C@@H:3]1[CH2:2][NH2:1] → OC1CC[CH2:3]1.[NH:1]=[CH2:2] (fragmentation): broken N1–H4, C2–C3; formed C3–H4; ΔE = 24.9 ± 0.5 kcal/mol   activation energy 109.9 ± 0.5 kcal/mol